Calculated start, saddle point and product (electronic energies, gas phase; from a machine-learned potential, ±2 kJ/mol)

C[C@@H](O)C1=C[C@@H]1Cl → CC(O)=C1C=C1.Cl (loss of hydrogen chloride)

14
reactant, positions in Å
C -0.80 -0.02 1.61
C 0.34 0.46 0.72
O 1.55 0.11 1.36
C 0.25 -0.13 -0.63
C 0.74 -0.84 -1.61
C -0.54 -0.15 -1.88
Cl -0.55 1.31 -2.93
H -0.72 0.44 2.59
H -1.76 0.24 1.17
H -0.74 -1.10 1.72
H 0.26 1.55 0.61
H 2.28 0.39 0.80
H 1.52 -1.45 -2.02
H -1.48 -0.66 -1.99

14
transition state, 154 kJ/mol above the reactant
C -0.83 0.20 1.50
C 0.35 0.10 0.56
O 1.60 -0.01 1.19
C 0.22 -0.69 -0.59
C 0.77 -1.21 -1.75
C -0.53 -0.88 -1.74
Cl -0.26 2.26 -1.42
H -0.73 1.10 2.11
H -1.76 0.28 0.94
H -0.87 -0.66 2.17
H 0.24 1.09 -0.17
H 1.96 0.88 1.28
H 1.64 -1.54 -2.28
H -1.47 -0.77 -2.25

14
product, +98 kJ/mol relative to the reactant
C -0.80 0.25 1.48
C 0.33 -0.18 0.61
O 1.60 -0.14 1.17
C 0.20 -0.67 -0.62
C 0.74 -1.23 -1.84
C -0.57 -1.09 -1.77
Cl 0.16 2.75 -1.07
H -0.68 1.28 1.81
H -1.75 0.18 0.94
H -0.86 -0.38 2.37
H 0.26 1.51 -0.67
H 1.65 0.62 1.75
H 1.60 -1.54 -2.40
H -1.53 -1.20 -2.23

Bond lengths, start to saddle to product (Å; atoms in order): C2-H11 1.10, 1.23, 2.12; C6-Cl7 1.80, 3.17, 3.97; Cl7-H11 3.64, 1.79, 1.30